Calculated reactions and barriers (gas phase, electronic energies; from a machine-learned potential, ±2 kJ/mol)

CNC#CC(=[NH:1])[SH:2] → CNC#CC([NH2:1])=[S:2] ([1,3] hydrogen shift): broken S2-H3; formed N1-H3; barrier 110 kJ/mol   ΔE -48 kJ/mol

C[NH:1]C#CC(S)=[NH:2] → C[N:1]=C=C=C(S)[NH2:2] ([1,5] hydrogen shift): broken N1-H3; formed N2-H3; barrier 177 kJ/mol   ΔE -1 kJ/mol

CNC#[C:1]C(=N)[SH:2] → CN[C][CH:1]1C(=N)[S:2]1 (rearrangement): broken S2-H3; formed C1-S2, C1-H3; barrier 187 kJ/mol   ΔE 52 kJ/mol

C[NH:1][C:2]#[C:3]C(=N)S → C[N:1]1[CH:2]=[C:3]1C(=N)S (rearrangement): broken N1-H4; formed N1-C3, C2-H4; barrier 309 kJ/mol   ΔE 151 kJ/mol